Isomers by computed energy, kcal/mol (gas phase, no zero-point energy; best shapes found; ±1.1 kcal/mol)

isomer,energy
[NH2+]=C(CON=O)c1ccc(C(F)(F)F)cc1,0.0
N/C(=C\[N+](=O)O)c1ccc(C(F)(F)F)cc1,2.5
[NH2+]=C(C[N+](=O)[O-])c1ccc(C(F)(F)F)cc1,8.0
C=[N+]([O-])OC(=[NH2+])c1ccc(C(F)(F)F)cc1,15.3